Isomers, calculated energies in kJ/mol (gas phase, no zero-point energy; best shapes found)

CC#C/C(Cl)=N\CC  0
C=NC(Cl)=C=C(C)C  14 ± 2
CC=C=C(Cl)/N=C\C  25 ± 2

CC(=O)OC=C=S  0
CC(=O)OC#CS  79 ± 2
C#CSOC(C)=O  85 ± 2
C=C(O)OC=C=S  111 ± 2
C=C([O-])OCC#[S+]  215 ± 9

N=C(Br)NC=O  0
N=C(C=O)NBr  129 ± 2
O=CC1(Br)NN1  220 ± 2
BrC1OC12NN2  347 ± 2

C=C(C)/C=C(\C)C(C)(C)F  0
C=C(C)/C=C(/C)C(C)(C)F  13 ± 3
CC1=CC(C)(C(C)(C)F)C1  25 ± 3

N#CC(F)CON  0
C=C/N=C(/F)[NH2+][O-]  138 ± 2
NOCC1N=C1F  156 ± 2
NO/C=C/N[C]F  161 ± 2
NOC/C=N\[C]F  206 ± 2

CC1C=CN=C(N)C1  0
CC1(N)C=CC=CN1  36 ± 2
CC1(N)CC=CC=N1  41 ± 2
CC1=NC=CC(N)C1  46 ± 2
C[C@]12C[C@H](CC=N1)N2  98 ± 2
CC(=N)C/C=C\C=N  99 ± 2
C[C@]1(N)[C@@H]2CC=CN21  129 ± 2

CC/C=C1/NS/C1=C\C=N  0
CCC/C(C#CC=N)=[NH+]/[S-]  59 ± 3
CC/C=C(\C#CC=N)NS  68 ± 3
C/C=C\C(=C=CC=N)NS  68 ± 3
CCCC(=C=C=C=N)NS  128 ± 3
CCC1NC=C=C=C1NS  236 ± 3

C[C@H]1N=C(Cl)[C@H](C)N(C)S1  0
CC1=C(Cl)NC(C)SN1C  8 ± 3
C/N=C(C)\C(Cl)=N/C(C)S  18 ± 3
C/N=C(C)/C(Cl)=N\C(C)S  22 ± 3
C/C=N/C(Cl)=C(/C)N(C)S  73 ± 3
C=CN/C(Cl)=C(/C)N(C)S  102 ± 3

CCS[Si](C)(OC)SC  0
COCCS[Si](C)(C)S  115 ± 3
COCCS[SiH](C)SC  176 ± 3

CNB1CN=CN1  0
C=NCNB=NC  195 ± 2
C=NC1NB1NC  217 ± 2
C=[NH+]C1N=[B-]1NC  357 ± 2